Easiest reactions found, calculated (gas phase, electronic energies; reactants and products apart; closed-shell steps only)

reactant: CC1=CC(C(=S)ON)=NOC1
product: C=C(C)/C=C(\N=O)C(=S)ON
reaction energy: 25.9 ± 0.8 kcal/mol
barrier: 34.2 ± 0.8 kcal/mol

reactant: CC1=CC(C(=S)ON)=NOC1
product: CC1=CONC(C(=S)ON)=C1
reaction energy: 6.3 ± 0.8 kcal/mol
barrier: 49.7 ± 0.8 kcal/mol

reactant: CC1=CC(C(=S)ON)=NOC1
product: C[C@H]1C=C(C(=S)ON)N2O[C@H]12
reaction energy: 14.1 ± 0.8 kcal/mol
barrier: 64.8 ± 0.8 kcal/mol


reactant: C=C(F)/C=N/C.ClC1N=CS1
product: C=N[C@H](C(=C)F)[C@@H]1N[C@H](Cl)S1
reaction energy: -18.0 ± 0.8 kcal/mol
barrier: 32.3 ± 0.8 kcal/mol

reactant: C=C(F)/C=N/C.ClC1N=CS1
product: C/N=C/[C@](C)(F)[C@H]1N=C(Cl)S1
reaction energy: -33.9 ± 0.8 kcal/mol
barrier: 34.6 ± 0.8 kcal/mol

reactant: C=C(F)/C=N/C.ClC1N=CS1
product: CN/C=C(/F)CC1=NC(Cl)S1
reaction energy: -23.8 ± 0.8 kcal/mol
barrier: 38.7 ± 0.8 kcal/mol

reactant: C=C(F)/C=N/C.ClC1N=CS1
product: C=N[C@H](C(=C)F)N1CS[C@H]1Cl
reaction energy: -12.0 ± 0.8 kcal/mol
barrier: 41.0 ± 0.8 kcal/mol


reactant: C=CCC(=N)N
product: C=CC.N#CN
reaction energy: 18.6 ± 0.4 kcal/mol
barrier: 51.7 ± 0.4 kcal/mol

reactant: C=CCC(=N)N
product: N[C@]12C[C@H]1CN2
reaction energy: 33.1 ± 0.4 kcal/mol
barrier: 57.3 ± 0.4 kcal/mol

reactant: C=CCC(=N)N
product: C=CC=C(N)N
reaction energy: 4.0 ± 0.4 kcal/mol
barrier: 60.2 ± 0.4 kcal/mol

reactant: C=CCC(=N)N
product: C=CC.N=C=N
reaction energy: 22.1 ± 0.4 kcal/mol
barrier: 63.2 ± 0.4 kcal/mol

reactant: C=CCC(=N)N
product: C=CCC#N.N
reaction energy: 9.7 ± 0.4 kcal/mol
barrier: 66.5 ± 0.4 kcal/mol

reactant: C=CCC(=N)N
product: C#C.C=C(N)N
reaction energy: 47.1 ± 0.4 kcal/mol
barrier: 72.0 ± 0.5 kcal/mol

reactant: C=CCC(=N)N
product: N=C1CCCN1
reaction energy: -12.1 ± 0.4 kcal/mol
barrier: 76.7 ± 2.0 kcal/mol

reactant: C=CCC(=N)N
product: CC1CC(N)=N1
reaction energy: 6.5 ± 0.4 kcal/mol
barrier: 88.7 ± 0.5 kcal/mol

reactant: C=CCC(=N)N
product: NC1=NCCC1
reaction energy: -13.9 ± 0.4 kcal/mol
barrier: 91.7 ± 0.6 kcal/mol


reactant: C=CN(C)CC.C[C@H]1S[C@H]1S
product: CCN(C)[C@H](C)S[C@@H]1S[C@@H]1C
reaction energy: -21.2 ± 0.8 kcal/mol
barrier: 14.3 ± 0.8 kcal/mol

reactant: C=CN(C)CC.C[C@H]1S[C@H]1S
product: C=CN(C)[C@H](C)[C@H](C)C(S)S
reaction energy: -18.0 ± 0.8 kcal/mol
barrier: 71.3 ± 0.8 kcal/mol

reactant: C=CN(C)CC.C[C@H]1S[C@H]1S
product: CCN(C)CC[C@]1(C)S[C@H]1S
reaction energy: -19.9 ± 0.8 kcal/mol
barrier: 92.2 ± 1.0 kcal/mol


reactant: O=C[NH+]1O[BH-]1CCl
product: O=CNOBCCl
reaction energy: -7.9 ± 0.5 kcal/mol
barrier: 8.9 ± 0.5 kcal/mol

reactant: O=C[NH+]1O[BH-]1CCl
product: O=CNB(O)CCl
reaction energy: -98.0 ± 0.5 kcal/mol
barrier: 46.1 ± 2.2 kcal/mol

reactant: O=C[NH+]1O[BH-]1CCl
product: C=O.ClCB1NO1
reaction energy: 21.4 ± 0.5 kcal/mol
barrier: 47.7 ± 0.5 kcal/mol

reactant: O=C[NH+]1O[BH-]1CCl
product: O/C=N/OBCCl
reaction energy: -6.4 ± 0.5 kcal/mol
barrier: 49.6 ± 0.5 kcal/mol

reactant: O=C[NH+]1O[BH-]1CCl
product: CCl.O=BNC=O
reaction energy: -65.3 ± 0.5 kcal/mol
barrier: 52.0 ± 2.1 kcal/mol


reactant: C=C(Cl)C(O)/C(C)=C\C
product: C/C=C(/C)C(=O)C(C)Cl
reaction energy: -14.4 ± 0.6 kcal/mol
barrier: 68.2 ± 0.6 kcal/mol

reactant: C=C(Cl)C(O)/C(C)=C\C
product: C=C=C(O)/C(C)=C\C.Cl
reaction energy: 27.3 ± 0.7 kcal/mol
barrier: 70.6 ± 0.6 kcal/mol

reactant: C=C(Cl)C(O)/C(C)=C\C
product: C=C(Cl)[C@H]1O[C@]1(C)CC
reaction energy: 5.9 ± 0.6 kcal/mol
barrier: 71.9 ± 0.6 kcal/mol

reactant: C=C(Cl)C(O)/C(C)=C\C
product: C#CCl.CC/C(C)=C\O
reaction energy: 45.0 ± 0.6 kcal/mol
barrier: 79.7 ± 0.6 kcal/mol

reactant: C=C(Cl)C(O)/C(C)=C\C
product: C/C=C(/C)C=O.C=CCl
reaction energy: 12.9 ± 0.6 kcal/mol
barrier: 84.3 ± 0.6 kcal/mol